Calculated reactions (electronic energies, gas phase; relative to separate molecules)

From N#CC(=O)O.P
→ N#CC(O)(O)P: activation energy 2.26 ± 0.02 eV
→ OC1(O)N=C1P: activation energy 2.58 ± 0.02 eV
→ N#CC(O)OP: activation energy 2.94 ± 0.02 eV
From C[C@H](N)[C@H]1C[C@H](O)O[C@H]1Cl
→ C[C@H](N)[C@@H](CC=O)[C@@H](O)Cl: activation energy 2.02 ± 0.03 eV
→ C[C@H]([C@H](C)N)[C@H](Cl)OC=O: activation energy 3.83 ± 0.03 eV
→ C.N=C[C@H]1C[C@H](O)O[C@H]1Cl: activation energy 3.84 ± 0.09 eV
From C1O/C1=C1/CO1.N=C(O)C=O
→ O=C[C@]1(O)NCC(=O)[C@@]12CO2: activation energy 1.08 ± 0.03 eV